Loss of ethanol, calculated (electronic energies, gas phase; closed-shell steps only; ±0.5 kcal/mol)

(barrier; kcal/mol)
CCO[C@@](C)(Cl)[C@@](C)(Cl)Br | C=C(Cl)C(C)(Cl)Br.CCO | 75.2
CCOC(N)(N)S | CCO.N=C(N)S | 45.9
CCOC(N)(N)S | CCO.NC(N)=S | 33.0
C=C/N=C/OCC | CCO.[C-]#[N+]C=C | 80.3
CCOC(N)(O)C(C)(C)P | CC(C)(P)C(=N)O.CCO | 49.5